[1,2] shift of a group, calculated (gas phase, no zero-point energy; closed-shell steps only; from a machine-learned potential)

barrier in kcal/mol
- N#C[C@]1(Cl)B[C@@H]2NN21 → N#CC1(Cl)[BH-]2C=[NH+]N21: 6.6 ± 0.6
- C[C@H]1O[C@H](Br)S1 → CC1O[CH-][S+]1Br: 33.9 ± 0.4
- CNC(OCF)SNS → CNC(OCF)[NH+]([S-])S: 39.5 ± 0.6
- O=C1SCC(S)(Cl)S1 → O=C1SC[C-](S)[S+]1Cl: 40.9 ± 0.6
- NCC1=C[C@H](N)[C@@](S)(Cl)C1 → NCC1=CC(N)[C-]([SH+]Cl)C1: 41.6 ± 0.7
- NC(F)(F)C(=O)N=O → NC(F)(F)[N+]([O-])=C=O: 43.5 ± 2.1
- CC1(F)SCS1 → [CH2-][S+]1SC1(C)F: 47.6 ± 2.0
- CC[C@H](N)P[C@@H](C)Cl → CC=[PH](Cl)C(N)CC: 50.6 ± 0.6
- C=C=C(P)Cl → C=C=C=[PH2]Cl: 53.1 ± 2.0
- C=CN=C=C(N)CC → C=C/N=C(\[C]N)CC: 53.7 ± 0.6
- C[C@H]1CC[C@@H](Cl)ON1 → CC1CCC(Cl)[NH+]1[O-]: 60.3 ± 2.1
- C=C=C(P)Cl → C=C(Cl)C#[PH2]: 60.9 ± 2.0